Isomers by computed energy, kcal/mol (electronic energies, gas phase; best shapes found; from a machine-learned potential, ±0.7 kcal/mol)

COC(=O)C1(O)CCN=N1  0.0
COC(=O)C(=O)NN1CC1  21.0
COC(=O)/C(O)=N\N1CC1  30.9
COCCN1N=C(O)C1=O  38.4